Calculated reactions, lowest barriers found (electronic energies, gas phase; reactants and products apart; from a machine-learned potential)

product, barrier, reaction energy (eV)

From CC=C=CC=S.[C-]#[N+]CC=N
[CH]N(CC=N)/C(C=C)=C/C=S	1.91 ± 0.03	0.40 ± 0.03  (addition)

---

From CCC1BOCC1=O
BOCC(=O)/C=C/C	1.91 ± 0.02	1.08 ± 0.02
CC/C=C1\COBO1	2.05 ± 0.02	-0.88 ± 0.02  ([1,3] shift of a group)
C=C.OC1=CBOC1	2.42 ± 0.02	1.19 ± 0.02  (loss of ethylene)
CCC1[BH2-][O+]=CC1=O	2.99 ± 0.02	1.88 ± 0.02  (hydrogen shift)
CCC1=C(O)COB1	3.06 ± 0.03	0.03 ± 0.02
CCC=BOCC=O	3.16 ± 0.02	2.11 ± 0.02
CCC(BOC)=C=O	3.29 ± 0.02	0.36 ± 0.02
CCC1BOC=C1O	3.29 ± 0.02	0.60 ± 0.02  ([1,3] hydrogen shift)

---

From C=C/C(=C/C)ON
C=CC(=O)C=C.N	1.32 ± 0.09	-1.45 ± 0.02  (loss of ammonia)
CC1CC=C1ON	1.76 ± 0.02	0.21 ± 0.02  (ring closure (ring of 4))
CC=C=CC.N=O	2.68 ± 0.03	1.62 ± 0.09

---

From CN1CC=C1F.NPC(N)=O
CN1CCC1(F)OC(=N)PN	0.81 ± 0.03	-0.83 ± 0.03  (addition)